Lowest calculated barriers found (electronic energies, gas phase; products apart; ±0.014 eV)

product, barrier, reaction energy (eV)

C=COC(O)=C(C)C
CC(C)=C=O.CC=O	1.46	0.15
C=C(C)[C@@]1(O)O[C@H]1C	2.07	0.04
C=CO.CC(C)=C=O	2.08	0.56
C=C.C=C(C)C(=O)O	2.62	-0.43